Calculated reactions (gas phase, no zero-point energy; closed-shell steps only; machine-learned potential)

{"reactant": "C=C(C)C(=C=O)C1(CF)BC1", "reactions_kj_mol": [{"product": "C=C(C)C1=C(CF)CBC1=O", "barrier": 88, "error": 3, "type": "[1,3] shift of a group"}, {"product": "C=C1CBCC(CF)C1=C=O", "barrier": 106, "error": 3}, {"product": "B/C=C(/CF)C(=C=O)C(=C)C", "barrier": 221, "error": 3}]}

{"reactant": "CN1SC2(Cl)N[SiH2]OC=C12", "reactions_kj_mol": [{"product": "CN1SC(N[SiH2]Cl)=C1C=O", "barrier": 65, "error": 3}, {"product": "CN=C=CO[SiH2]NC(=S)Cl", "barrier": 172, "error": 9}, {"product": "C/N=C1/C=[O+][SiH2]NC1([S-])Cl", "barrier": 173, "error": 9, "type": "ring opening"}, {"product": "CN(S)C1=CO[SiH2]N=C1Cl", "barrier": 236, "error": 4}]}

{"reactant": "CC(N)P1CCC1", "reactions_kj_mol": [{"product": "C=C.C=PC(C)N", "barrier": 262, "error": 9, "type": "retro-[2+2] cycloaddition"}, {"product": "CC=P1(N)CCC1", "barrier": 293, "error": 2, "type": "[1,2] shift of a group"}, {"product": "C=CP1CCC1.N", "barrier": 297, "error": 2, "type": "loss of ammonia"}]}

{"reactant": "CO/C(C)=C1/CC(C)P1", "reactions_kj_mol": [{"product": "CO[C@H](C)C1=P[C@H](C)C1", "barrier": 225, "error": 3}]}